Loss of formaldehyde, calculated (electronic energies, gas phase; products apart; closed-shell steps only; from a machine-learned potential)

barrier, reaction energy in kJ/mol
CC1(C)OCSC1F>>C=O.CC(C)C(F)=S  344 ± 9  101 ± 2
C/C(C=S)=C/CCO>>C=CC(C)C=S.C=O  211 ± 2  112 ± 2
CCC(O)(CO)CCl>>C=O.CCC(O)CCl  435 ± 2  96 ± 2
ClCC1=NOC1>>C=O.N=C=CCl  289 ± 2  -18 ± 2
CCC(CC)C(N)CO>>C=O.CCC(CC)CN  426 ± 3  91 ± 3
COC(C)/C=N/O>>C/C=C\NO.C=O  248 ± 2  103 ± 2
CCC(O)(CO)C(N)=C=O>>C=O.CC/C(O)=C(/N)C=O  167 ± 3  9 ± 3
CC1=CNCP1CO>>C=O.CC1=PCNC1  194 ± 2  106 ± 2
C=NC(/N=C/OP)(OC)ON>>C=N/C(=N\COP)ON.C=O  238 ± 3  83 ± 3
CCC(Br)(CO)CO>>C=O.CCC(Br)CO  407 ± 2  88 ± 2
CCC/C(C)=C(/C)COC>>C=C(C)C(C)CCC.C=O  204 ± 2  34 ± 2
C=C=C(CC)N(CC)OC>>C=C/C(CC)=N\CC.C=O  125 ± 3  -157 ± 3